Easiest reactions found, calculated (gas phase, no zero-point energy; products apart; closed-shell steps only; from a machine-learned potential, ±0.6 kcal/mol)

{
 "reactant": "CCC1NC(=O)NC1=O",
 "reactions_kcal_mol": [
  {
   "product": "CCC1NC(O)=NC1=O",
   "barrier": 56,
   "reaction_energy": 18,
   "type": "[1,3] hydrogen shift"
  },
  {
   "product": "CCC1N=C(O)NC1=O",
   "barrier": 56,
   "reaction_energy": 16,
   "type": "[1,3] hydrogen shift"
  },
  {
   "product": "CCC1NC(=O)N=C1O",
   "barrier": 57,
   "reaction_energy": 16,
   "type": "[1,3] hydrogen shift"
  },
  {
   "product": "CCc1[nH]c(=O)[nH]c1O",
   "barrier": 81,
   "reaction_energy": 24,
   "type": "[1,3] hydrogen shift"
  },
  {
   "product": "CCC(N=C=O)C(N)=O",
   "barrier": 82,
   "reaction_energy": 16
  },
  {
   "product": "CCC(N)C(=O)N=C=O",
   "barrier": 88,
   "reaction_energy": 27
  },
  {
   "product": "O=C1N[C@@]2(O)CC[C@@H]1N2",
   "barrier": 95,
   "reaction_energy": 26
  }
 ]
}

---

{
 "reactant": "O=C1NC(=O)C(S)N1",
 "reactions_kcal_mol": [
  {
   "product": "O=C1NC(=O)C([S-])[NH2+]1",
   "barrier": 42,
   "reaction_energy": 38,
   "type": "[1,3] hydrogen shift"
  },
  {
   "product": "O=C1NC(O)=NC1S",
   "barrier": 56,
   "reaction_energy": 16,
   "type": "[1,3] hydrogen shift"
  },
  {
   "product": "O=C1N=C(O)C(S)N1",
   "barrier": 57,
   "reaction_energy": 15,
   "type": "[1,3] hydrogen shift"
  },
  {
   "product": "O=C1[NH+]=C(O)NC1[S-]",
   "barrier": 59,
   "reaction_energy": 42,
   "type": "[1,5] hydrogen shift"
  },
  {
   "product": "O=C1C=NC(=O)N1.S",
   "barrier": 64,
   "reaction_energy": 28,
   "type": "loss of hydrogen sulfide"
  },
  {
   "product": "O=c1[nH]c(O)c(S)[nH]1",
   "barrier": 77,
   "reaction_energy": 18,
   "type": "[1,3] hydrogen shift"
  }
 ]
}

---

{
 "reactant": "C#CCC1NC(=O)NC1=O",
 "reactions_kcal_mol": [
  {
   "product": "C#C/C=C/C(=O)NC(N)=O",
   "barrier": 78,
   "reaction_energy": 18
  },
  {
   "product": "O=C1N[C@@H]2C=C=C[C@]2(O)N1",
   "barrier": 83,
   "reaction_energy": 57
  },
  {
   "product": "O=c1[nH]c2c([nH]1)OC=CC2",
   "barrier": 98,
   "reaction_energy": -2
  }
 ]
}

---

{
 "reactant": "COc1ccc(C2NC(=O)NC2=O)cc1",
 "reactions_kcal_mol": [
  {
   "product": "COc1ccc(C(N)C(=O)N=C=O)cc1",
   "barrier": 88,
   "reaction_energy": 25
  }
 ]
}

---

{
 "reactant": "O=C1NC(=O)C(F)N1",
 "reactions_kcal_mol": [
  {
   "product": "O=C1N=C(O)NC1F",
   "barrier": 56,
   "reaction_energy": 19,
   "type": "[1,3] hydrogen shift"
  },
  {
   "product": "O=C1NC(O)=NC1F",
   "barrier": 57,
   "reaction_energy": 18,
   "type": "[1,3] hydrogen shift"
  },
  {
   "product": "F.O=C1C=NC(=O)N1",
   "barrier": 60,
   "reaction_energy": 21,
   "type": "loss of hydrogen fluoride"
  },
  {
   "product": "NC(=O)C(F)N=C=O",
   "barrier": 86,
   "reaction_energy": 14
  },
  {
   "product": "NC(F)C(=O)N=C=O",
   "barrier": 91,
   "reaction_energy": 21
  },
  {
   "product": "NC(=O)NC(F)=C=O",
   "barrier": 96,
   "reaction_energy": 45
  }
 ]
}

---

{
 "reactant": "Nc1cc(=O)[nH]c(=O)[nH]1",
 "reactions_kcal_mol": [
  {
   "product": "Nc1cc(=O)[nH]c(O)n1",
   "barrier": 42,
   "reaction_energy": 6,
   "type": "[1,3] hydrogen shift"
  },
  {
   "product": "Nc1cc(O)nc(=O)[nH]1",
   "barrier": 43,
   "reaction_energy": 10,
   "type": "[1,3] hydrogen shift"
  },
  {
   "product": "[NH3+]c1cc(=O)[nH]c([O-])n1",
   "barrier": 52,
   "reaction_energy": 39,
   "type": "[1,3] hydrogen shift"
  },
  {
   "product": "N=C(N)C=C=O.N=C=O",
   "barrier": 63,
   "reaction_energy": 54,
   "type": "retro-[4+2] cycloaddition"
  },
  {
   "product": "N=C1C=C([O-])NC(=O)[NH2+]1",
   "barrier": 69,
   "reaction_energy": 49,
   "type": "[1,3] hydrogen shift"
  },
  {
   "product": "NC1=CC(=O)[NH2+]C([O-])=N1",
   "barrier": 77,
   "reaction_energy": 35,
   "type": "hydrogen shift"
  }
 ]
}